Isomers by computed energy, kJ/mol (gas phase, electronic energies; best shapes found)

C=CCC(=O)C=C < C=CCC1=CCO1 < C[C@H]1C[C@@]12C=CO2
0, 111 ± 1, 150 ± 1

---

OC1(Cl)CCOC1 < COCCC(=O)Cl < CCOCC(=O)Cl
0, 2 ± 2, 5 ± 2

---

N#CC/C=C(\[O-])O < N=C1C/C1=C(\[O-])O < [NH-]c1ccc(O)o1
0, 151 ± 2, 153 ± 2

---

CC(C)(C)CC(=O)Cl < CC(C)(C)C(=O)CCl < CC(C)(CCl)CC=O < CC(C)(C)/C=C(\O)Cl
0, 45 ± 2, 48 ± 2, 86 ± 2

---

CC/C=C(/N)C#N < C/C=C/C(=N)C=N < CC1C=C(N)C1=N < C/C=C/C(N)=C=N < C/C=C/C1(N)C=N1 < C=C/C=C(/N)[C]N < CC/C=C(\[NH-])C#[NH+]
0, 58 ± 2, 75 ± 2, 118 ± 2, 167 ± 2, 197 ± 2, 283 ± 9

---

CO/C(C)=C1\CC1(C)Cl < CO[C@H]1C[C@@]12C[C@]2(C)Cl < CO[C@@H](C)C1=C[C@]1(C)Cl < CO[C@H]1C=C1C[C@H](C)Cl
0, 47 ± 3, 62 ± 3, 70 ± 3

---

CC1C(=[OH+])C2C[B-]12C < CCB(C)CC=C=O < C=CC(=O)B(C)CC < CCC(=O)C1CB1C
0, 29 ± 2, 30 ± 2, 54 ± 2

---

O=N[C@]1(O)SC[C@@H]1S < O=NC(=O)C(S)CS < O=N[C@@](O)(S)[C@H]1CS1 < CSC(O)(C=S)N=O < [O-][NH+]1SC2CSC21O
0, 14 ± 9, 18 ± 2, 40 ± 2, 62 ± 2

---

FC1CC=CSC1 < CC(F)/C=C\C=S < C=C(F)CCC=S < FC1[CH-][S+]=CCC1
0, 75 ± 2, 86 ± 2, 134 ± 2

---

C/N=C1/C=C(Cl)CN1 < C/N=C1\C=C(Cl)CN1 < CNC1=C=C(Cl)CN1 < CNC#C/C(Cl)=C/N < CN=C=C=C(Cl)CN < C=N[C]/C=C(/Cl)CN
0, 6 ± 2, 156 ± 2, 158 ± 2, 184 ± 2, 210 ± 2